Calculated reactions, lowest barriers found (electronic energies, gas phase; reactants and products apart; closed-shell steps only)

Start: C=C(O)C(C)(N)SC(=S)Cl
* C[C@@]1(N)SC(=S)C[C@]1(O)Cl, energy change -1.08 ± 0.03 eV, Ea = 1.11 ± 0.03 eV
* C=C(O)[C@@]1(C)[NH2+][C@@]([S-])(Cl)S1, energy change +1.17 ± 0.03 eV, Ea = 1.44 ± 0.03 eV
* C=C1O[C@@](S)(Cl)S[C@@]1(C)N, energy change +0.03 ± 0.03 eV, Ea = 2.01 ± 0.03 eV

Start: N=C=CC(=O)Cl.OC1=C2CCB12
* N#CC(C(=O)Cl)C1=C(O)BCC1, energy change -4.27 ± 0.04 eV, Ea = 0.41 ± 0.04 eV

Start: CN(C)CC=N.CS/C(S)=C/F
* CSC(=S)[C@@H](F)[C@@H](N)CN(C)C, energy change -1.38 ± 0.04 eV, Ea = 0.39 ± 0.04 eV

Start: CS(=O)c1cc(B(O)O)no1
* CS(=O)C(=O)C=C=NB(O)O, energy change -1.10 ± 0.03 eV, Ea = 1.86 ± 0.04 eV
* [CH2-][S+](O)c1cc(B(O)O)no1, energy change +1.30 ± 0.03 eV, Ea = 2.25 ± 0.03 eV
* O=S1CC12CC(B(O)O)=NO2, energy change +0.54 ± 0.03 eV, Ea = 3.70 ± 0.04 eV

Start: Cc1cc(CCO)no1
* C=C1C=C(C)ON1.C=O, energy change +2.18 ± 0.03 eV, Ea = 2.14 ± 0.03 eV
* C=Cc1cc(C)on1.O, energy change +0.54 ± 0.03 eV, Ea = 3.04 ± 0.03 eV
* CC(=O)/C=C1\NC1CO, energy change +0.89 ± 0.03 eV, Ea = 3.10 ± 0.03 eV
* CC12CC(=NO1)CCO2, energy change +2.02 ± 0.03 eV, Ea = 3.78 ± 0.03 eV
* C[C@@H]1ON=C2CCO[C@H]21, energy change +1.10 ± 0.03 eV, Ea = 4.10 ± 0.03 eV
* C=O.Cc1cc(C)on1, energy change +0.87 ± 0.03 eV, Ea = 4.16 ± 0.03 eV
* C=C=C/C(CCO)=N\O, energy change +1.97 ± 0.03 eV, Ea = 4.50 ± 0.03 eV

Start: C/C=C(/C)BO
* CCC1(C)BO1, energy change +1.16 ± 0.02 eV, Ea = 2.78 ± 0.02 eV
* C.CC#CBO, energy change +1.03 ± 0.02 eV, Ea = 5.23 ± 0.02 eV